Calculated start, saddle point and product (electronic energies, gas phase; machine-learned potential, ±0.03 eV)

C=C(C)C1(C)[SiH2]CC=NC1=O → CC1=C(C)[SiH2]CC(N=C=O)C1 ([3,3] sigmatropic shift)

Start (Å)
C -2.12 0.36 0.22
C -0.96 0.14 0.85
C -0.74 0.61 2.26
C 0.21 -0.62 0.23
C 0.41 -1.98 0.90
Si 0.13 -0.80 -1.66
C 0.66 0.89 -2.32
C 0.93 1.86 -1.20
N 1.34 1.56 -0.03
C 1.49 0.20 0.32
O 2.56 -0.25 0.64
H -2.92 0.89 0.73
H -2.31 0.03 -0.78
H -0.50 -0.22 2.92
H 0.09 1.32 2.30
H -1.63 1.10 2.64
H -0.49 -2.59 0.80
H 1.24 -2.52 0.45
H 0.63 -1.87 1.96
H -1.20 -1.20 -2.17
H 1.11 -1.83 -2.05
H 1.58 0.76 -2.90
H -0.07 1.31 -3.01
H 0.78 2.91 -1.41

Saddle point (Å), 1.30 eV above the start
C -1.41 1.01 -0.11
C -0.81 0.10 0.75
C -0.93 0.27 2.23
C 0.20 -0.76 0.23
C 0.63 -1.96 1.06
Si 0.15 -0.95 -1.65
C 0.27 0.84 -2.28
C 0.28 1.70 -1.04
N 1.32 1.53 -0.22
C 1.66 0.35 0.23
O 2.65 -0.18 0.64
H -1.99 1.82 0.32
H -1.78 0.68 -1.08
H -1.32 -0.64 2.69
H 0.04 0.47 2.68
H -1.61 1.09 2.48
H -0.17 -2.69 1.11
H 1.51 -2.43 0.62
H 0.90 -1.67 2.07
H -1.14 -1.53 -2.08
H 1.26 -1.81 -2.10
H 1.20 1.00 -2.82
H -0.56 1.08 -2.94
H -0.10 2.72 -1.10

Product (Å), -0.74 eV from the start
C -0.72 1.42 0.08
C -0.61 0.06 0.75
C -1.09 0.09 2.17
C -0.14 -1.05 0.14
C -0.01 -2.37 0.86
Si 0.37 -1.01 -1.64
C 0.06 0.74 -2.24
C 0.24 1.71 -1.07
N 1.63 1.70 -0.62
C 2.25 1.10 0.22
O 2.97 0.59 0.99
H -0.57 2.18 0.84
H -1.74 1.56 -0.29
H -1.22 -0.91 2.59
H -0.38 0.64 2.80
H -2.04 0.61 2.24
H -0.95 -2.92 0.85
H 0.74 -3.00 0.38
H 0.29 -2.25 1.90
H -0.43 -1.99 -2.42
H 1.79 -1.40 -1.77
H 0.72 1.01 -3.06
H -0.97 0.83 -2.61
H 0.05 2.72 -1.42

Bond lengths, start to saddle to product (Å; atoms in order): C4–C10 1.53, 1.83, 3.20; C1–C8 3.69, 2.04, 1.53


CC/C=C(/NC=O)NC=S → CC/C=C(\N=C\S)NC=O ([1,3] hydrogen shift)

Start (Å)
C 1.42 0.97 -2.28
C 1.44 -0.15 -1.24
C 0.07 -0.53 -0.79
C -0.48 -0.16 0.37
N -1.74 -0.57 0.84
C -2.40 -1.73 0.51
O -2.01 -2.58 -0.24
N 0.15 0.73 1.26
C 0.19 0.62 2.61
S 0.96 1.65 3.61
H 0.81 0.68 -3.14
H 2.42 1.19 -2.63
H 0.99 1.88 -1.86
H 1.92 -1.03 -1.67
H 2.05 0.14 -0.38
H -0.53 -1.15 -1.44
H -2.24 0.07 1.44
H -3.37 -1.79 1.03
H 0.71 1.47 0.87
H -0.36 -0.25 2.98

Saddle point (Å), 1.60 eV above the start
C 1.31 1.06 -2.36
C 1.40 -0.03 -1.28
C 0.05 -0.46 -0.83
C -0.45 -0.24 0.40
N -1.71 -0.71 0.83
C -2.34 -1.85 0.43
O -1.91 -2.66 -0.36
N 0.26 0.50 1.36
C 0.07 0.52 2.65
S 1.15 1.62 3.35
H 0.72 0.72 -3.20
H 2.30 1.32 -2.72
H 0.84 1.95 -1.96
H 1.92 -0.90 -1.69
H 1.99 0.33 -0.44
H -0.58 -1.01 -1.52
H -2.24 -0.10 1.43
H -3.32 -1.95 0.92
H 1.22 1.44 1.69
H -0.66 -0.09 3.17

Product (Å), +0.36 eV from the start
C 1.01 0.91 -2.71
C 1.22 0.01 -1.49
C -0.07 -0.39 -0.87
C -0.41 -0.17 0.41
N -1.64 -0.64 0.94
C -2.18 -1.88 0.73
O -1.69 -2.77 0.07
N 0.44 0.54 1.27
C 0.24 0.52 2.52
S 1.26 1.38 3.65
H 0.36 0.42 -3.44
H 1.95 1.15 -3.19
H 0.53 1.85 -2.41
H 1.75 -0.89 -1.81
H 1.85 0.51 -0.75
H -0.78 -0.93 -1.48
H -2.20 -0.00 1.47
H -3.14 -1.99 1.24
H 2.07 1.88 2.71
H -0.56 -0.03 3.02

Bond lengths, start to saddle to product (Å; atoms in order): N8–H19 1.01, 1.39, 2.55; S10–H19 2.76, 1.67, 1.34